Loss of formaldehyde, calculated reaction energy and barrier (electronic energies, gas phase; products apart; closed-shell steps only; from a machine-learned potential, ±0.6 kcal/mol)

(reaction energy, barrier; kcal/mol)
- C=C(N)CC(CC)CCO → C=C(N)CC(C)CC.C=O: 16.6, 94.0
- COC(C)(CCC=O)C(=O)O → C=O.CC(CCC=O)=C(O)O: 36.3, 68.8
- O=C=C(Br)CO → C=O.OC#CBr: 53.6, 57.4
- C=NC(F)CO → C=NCF.C=O: 23.0, 99.8
- C=C1OC[C@@H](F)[C@@]1(C)OC → C=O.CC1=C(C)C(F)CO1: 2.6, 48.5
- C=C([C@H](C)P)[C@@H](N)CO → C/C(=C/N)C(C)P.C=O: 15.7, 42.0